Calculated reactions, lowest barriers found (gas phase, electronic energies; products apart; closed-shell steps only)

Reactions of C=C(C)N(C#CN)CC
* CC[N+]1=C(C)CC(N)=[C-]1, barrier 30.6 ± 0.6 kcal/mol, energy change +2.1 ± 0.6 kcal/mol  (ring closure (ring of 5))
* C=C(C)N([C]C=N)CC, barrier 71.9 ± 0.7 kcal/mol, energy change +10.6 ± 0.7 kcal/mol  ([1,2] hydrogen shift)
* C=C.C=C(C)NC#CN, barrier 82.7 ± 0.6 kcal/mol, energy change +21.5 ± 0.6 kcal/mol  (loss of ethylene)

Reactions of CCC(=N)N(C)C(C)O
* CC/C(N)=N/C.CC=O, barrier 47.3 ± 0.6 kcal/mol, energy change +12.7 ± 0.6 kcal/mol  (loss of acetaldehyde)
* CC=O.CCC(=N)NC, barrier 48.6 ± 0.6 kcal/mol, energy change +12.3 ± 0.6 kcal/mol  (loss of acetaldehyde)
* C=CN(C)C(=N)CC.O, barrier 62.0 ± 0.6 kcal/mol, energy change +14.4 ± 0.6 kcal/mol  (loss of water)
* C.CCC(=N)N(C)C=O, barrier 81.9 ± 0.6 kcal/mol, energy change -0.8 ± 0.6 kcal/mol  (loss of methane)

Reactions of CC(C)C(Cc1ccc(N)cc1)C(=O)O
* CC(C)C(CC1=CCC(=N)C=C1)C(=O)O, barrier 81.5 ± 1.1 kcal/mol, energy change +27.2 ± 1.1 kcal/mol  (hydrogen shift)

Reactions of C=C1CCOCP1CC
* C=C.CC1=PCOCC1, barrier 51.6 ± 0.6 kcal/mol, energy change +28.6 ± 0.6 kcal/mol  (loss of ethylene)
* C=CC(=C)P(CC)CO, barrier 75.8 ± 0.6 kcal/mol, energy change +12.9 ± 0.6 kcal/mol
* C=C(CC=O)P(C)CC, barrier 84.7 ± 2.1 kcal/mol, energy change -0.6 ± 0.6 kcal/mol
* CC12CCOCP1CC2, barrier 99.3 ± 0.6 kcal/mol, energy change +0.3 ± 0.6 kcal/mol